Isomers by computed energy, kcal/mol (gas phase, electronic energies; best shapes found)

C=C(CC)C1=CCCC1(C)N  0.0
CCC(C)=C=CCCC(C)=N  22.1 ± 0.8
CCC=C=C(CC)CC(C)=N  22.3 ± 0.8
CCC1=C=CCCC(C)(N)C1  26.1 ± 0.8

O=C1NC2=NOCC2N1  0.0
NC1=NOCC1N=C=O  8.3 ± 0.6
OC1=NC2CON=C2N1  17.3 ± 0.6
N=C1NOCC1N=C=O  17.7 ± 0.6
C/C(N=C=O)=C(/N)N=O  21.4 ± 0.7
N=C=NOCCN=C=O  36.2 ± 0.6

C=C1C=C(C)SCN1  0.0
CC1=C/C(=[NH+]\C[S-])C1  46.9 ± 0.6
CC12C=C(C1)NCS2  56.5 ± 0.6

CC1CSCSC1(C)C  0.0
CC(C)(C)C1CSCS1  0.7 ± 0.6
CC(C)(C)/C=C/SCS  18.4 ± 0.6
C=C(SCS)C(C)(C)C  18.8 ± 0.6
[CH2-][S+]1SCC1C(C)(C)C  43.5 ± 0.6

C=CC(C)=C=C(Br)C(C)OC  0.0
COC(C)C/C=C(/C)C#CBr  8.4 ± 0.8
C/C=C1\C\C1=C(\Br)C(C)OC  14.1 ± 0.8

CC[Si]1(C)C=C(O)CCO1  0.0
CCO[Si](C)(C=C=O)CC  5.6 ± 0.7
CCO[Si](C)(C#CO)CC  37.0 ± 0.7

CC1=NCC(O)C1(C)C  0.0
C[C@@H]1NCC[C@@]1(C)C=O  4.3 ± 0.6
C=NC(C)C(C)(C)C=O  16.1 ± 0.6

C#C/C(O)=C(/O)C=C  0.0
C=C=C(O)CC=C=O  1.1 ± 0.3
C#CC(O)CC=C=O  4.2 ± 0.3
C#C/C(O)=C(\O)C=C  6.1 ± 0.3
C#CC1(O)CC=C1O  15.6 ± 0.3
C=C1OC12CC=C2O  18.1 ± 0.3
C#C[C@@]12CC[C@]1(O)O2  22.7 ± 0.3

C[CH+]C1(C)CC1  0.0
[CH2+]/C(C)=C/CC  1.4 ± 0.3
[CH2+][C@@]1(C)C[C@@H]1C  3.3 ± 0.2

CC(Cl)/C(C#N)=C/C=C=N  0.0
CC(Cl)C(=C=N)/C=C/C#N  1.1 ± 0.7
CC(Cl)C(=C=N)C=C=C=N  39.2 ± 0.7